Easiest reactions found, calculated (electronic energies, gas phase; products apart; from a machine-learned potential)

Reactions of CO[C@]1(Cl)C[C@@H]1O

| product | reaction energy (eV) | barrier (eV) |
|---|---|---|
| C=C(OC)C(O)Cl | -0.66 ± 0.02 | 1.48 ± 0.02 |
| C.O=CCC(=O)Cl | -1.14 ± 0.02 | 2.74 ± 0.02 |
| COC1(Cl)C=C1.O | 1.36 ± 0.02 | 3.17 ± 0.02 |


Reactions of C/C=N\C(O)C(=N)CN(C)C

| product | reaction energy (eV) | barrier (eV) |
|---|---|---|
| CC=N.CN(C)CC(=N)C=O | 0.59 ± 0.03 | 1.77 ± 0.03 |


Reactions of CC(=O)/[O+]=C(/C)CC(C)Br

| product | reaction energy (eV) | barrier (eV) |
|---|---|---|
| CC(=[OH+])O/C(C)=C\C(C)Br | 0.11 ± 0.03 | 1.06 ± 0.03 |
| C=C(CC(C)Br)[OH+]C(C)=O | 0.88 ± 0.03 | 2.91 ± 0.03 |
| CC1=[O+][C@](C)(O)[C@@](C)(Br)C1 | -0.57 ± 0.03 | 3.53 ± 0.03 |
| C=C(O)/[O+]=C(/C)CC(C)Br | 0.88 ± 0.03 | 3.64 ± 0.03 |


Reactions of CN[C@H](C)C(=O)[C@@H](C)OCS

| product | reaction energy (eV) | barrier (eV) |
|---|---|---|
| C=S.CN[C@H](C)C(=O)[C@@H](C)O | 0.66 ± 0.03 | 1.85 ± 0.03 |


Reactions of CC1=CC(=O)OC=CO1

| product | reaction energy (eV) | barrier (eV) |
|---|---|---|
| C[C@]1(C=C=O)O[C@H]1C=O | 0.99 ± 0.02 | 1.64 ± 0.02 |
| CC1=[O+][CH-][C@H]2OC(=O)[C@@H]12 | 1.69 ± 0.02 | 2.03 ± 0.02 |
| CC1=CC(=O)C(C=O)O1 | -0.52 ± 0.02 | 2.49 ± 0.02 |
| CC1=C=C(O)OC=CO1 | 2.10 ± 0.02 | 3.02 ± 0.02 |
| C=C=CC(=O)O/C=C\O | 0.85 ± 0.02 | 3.63 ± 0.02 |
| CC1=CC(=O)[OH+][C-]=CO1 | 3.10 ± 0.02 | 3.75 ± 0.02 |


Reactions of CN1SCO[C@]1(F)[C@H](Cl)Br

| product | reaction energy (eV) | barrier (eV) |
|---|---|---|
| CN1SCO/C1=C(\Cl)Br.F | 1.05 ± 0.03 | 1.81 ± 0.03 |
| CN1SCO[C@@H](Br)[C@]1(F)Cl | -0.01 ± 0.03 | 2.45 ± 0.03 |
| C[NH+]1SCOC1(F)[C-](Cl)Br | 2.35 ± 0.03 | 2.76 ± 0.03 |
| C[NH+]1S[CH-]OC1(F)C(Cl)Br | 2.96 ± 0.03 | 3.06 ± 0.03 |
| CF.ClC(Br)C1=NSCO1 | 0.48 ± 0.03 | 3.60 ± 0.03 |